Easiest computed reactions found for O=C(O)CCC(=O)O, by partner (gas phase, electronic energies; reactants and products apart; ±0.03 eV)

| partner | products | barrier (eV) | reaction energy (eV) |
|---|---|---|---|
| nitrone | CN(O)COC(=O)CCC(=O)O | -0.14 | -0.59 |
| vinyl alcohol | CC(O)OC(=O)CCC(=O)O | 1.06 | -0.92 |
| dimethylamine | CN(C)C(=O)CCC(=O)O.O | 1.49 | -0.31 |
| isoprene | C=CC(C)COC(=O)CCC(=O)O | 1.82 | -0.54 |